Calculated reactions, lowest barriers found (electronic energies, gas phase; reactants and products apart; closed-shell steps only; machine-learned potential)

reaction, barrier, reaction energy (kcal/mol)
CNCS.COC(=S)C=O -> CNCSC(=S)C=O.CO | 41 ± 1 | +1 ± 1
CNCS.COC(=S)C=O -> CNCS[SH+]/C(=C/[O-])OC | 46 ± 2 | +28 ± 1
O=C(COC(F)(F)F)Oc1ccccc1 -> O/C(=C/OC(F)(F)F)Oc1ccccc1 | 72 ± 1 | +25 ± 1
O=C(COC(F)(F)F)Oc1ccccc1 -> O=C1C=CC=CC1.O=C=COC(F)(F)F | 72 ± 1 | +65 ± 1